Lowest calculated barriers found (gas phase, no zero-point energy; reactants and products apart; machine-learned potential, ±0.03 eV)

From CBC.FCCF

| product | reaction energy (eV) | barrier (eV) | kind |
|---|---|---|---|
| C.CBC(F)CF | -0.03 | 1.55 |  |
| CB(C)F.CCF | -2.56 | 1.95 |  |

* * *

From C=CC(=C)C.CC(=O)OC(=O)CCCl

| product | reaction energy (eV) | barrier (eV) | kind |
|---|---|---|---|
| C=CC(C)(C)OC(=C)OC(=O)CCCl | +0.41 | 1.85 | addition |
| C=C(O)OC(=O)CCCl.C=CC(=C)C | +0.88 | 3.20 | hydrogen shift, carried by another molecule |

* * *

From C[C@@H]1[C@H](N)NCC1(C)C

| product | reaction energy (eV) | barrier (eV) | kind |
|---|---|---|---|
| CC(C=N)C(C)(C)CN | +0.37 | 2.20 |  |
| CC1C=NCC1(C)C.N | +0.34 | 2.55 | loss of ammonia |
| C=N[C@@H](N)[C@@H](C)C(C)C | +0.59 | 4.66 |  |